Addition, calculated reaction energy (gas phase, electronic energies; relative to separate molecules; closed-shell steps only; machine-learned potential)

reaction energy in kcal/mol
C=CCCBr.O=[N+]([O-])O → CC(CCBr)O[N+](=O)[O-]: -21 ± 1
C1=CCC=C1.N#CCCBr → N#C[C@@H](CBr)[C@H]1C=CCC1: -19 ± 1
C=CC=C.CC#CCBr → C=C=C(CBr)C(C)C=C: -23 ± 1
BrCC1CCC1.C=CC=C → C=C[C@@H](C)[C@H](Br)C1CCC1: -23 ± 1
C=CO.CS(=O)(=O)CBr → CS(=O)(O)(CBr)CC=O: 42 ± 1
C=P.SCBr → CPSCBr: -41 ± 1
C=NC(O)=C=S.COC(Cl)N=O → C=NC(=O)C(=S)ONC(Cl)OC: -52 ± 1
C#N.O=[N+]([O-])CBr → N=CO/[N+]([O-])=C/Br: 8 ± 1
BrCc1ccco1.c1ccoc1 → Br[C@@H](c1ccco1)[C@@H]1C=CCO1: -4 ± 1
BrCBr.CC(=O)O → CC(O)(O)C(Br)Br: 1 ± 1
N#CCBr.NO → N=C(CBr)ON: -15 ± 1
BC.N#CCBr → CB/N=C\CBr: -42 ± 1
C=[N+]=[N-].COc1ccc(CBr)cc1 → C=NNc1cc(CBr)ccc1OC: -20 ± 1
C=COC.N#CCBr → COCCN=C=CBr: 10 ± 1
CC(=O)CCBr.O → CC(O)(O)CCBr: -9 ± 1
C=[N+]=[N-].CBr → C=NNCBr: -18 ± 1
OCCBr.Oc1ccccc1 → OCC(Br)C1(O)C=CCC=C1: 12 ± 1
C=P.Nc1ccc(CBr)cc1 → NC1=CCC(CBr)=CC1C=P: 7 ± 1
C=NOCC=S.CO/N=C/CBr → C=NO/C=C\SN(CCBr)OC: -7 ± 1
C#[N+][O-].CC(=O)CBr → C=C(CBr)O[N+](=C)[O-]: 22 ± 1
C=CC=C.OCBr → C=CC(C)OCBr: -14 ± 1
FC1(Cl)CN=N1.SC=C=CCl → FC1(Cl)C[N-]N1/C(C=[SH+])=C\Cl: 0 ± 2
CO.O=C(O)CCBr → COC(O)(O)CCBr: -1 ± 1
BrCc1ccco1.C=CO → C[C@@H](O)[C@H]1C=CO/C1=C\Br: -6 ± 1
BO.BrCCc1ccccc1 → OB[C@H]1C=C[C@H](CCBr)C=C1: 3 ± 1